Computed reactions, easiest found (electronic energies, gas phase; reactants and products apart; from a machine-learned potential)

Reactions of C=C/C=C\OC.CO[N+](=O)[O-]

| product | barrier (kcal/mol) | reaction energy (kcal/mol) | kind |
|---|---|---|---|
| C=C[C@H]1ON(OC)O[C@H]1OC | 30.0 ± 0.8 | -8.3 ± 0.8 | [3+2] cycloaddition |


Reactions of C=C(F)C(C)(O)P

| product | barrier (kcal/mol) | reaction energy (kcal/mol) | kind |
|---|---|---|---|
| C=C(F)C(C)=P.O | 52.8 ± 0.5 | 6.3 ± 0.5 | loss of water |
| C[C@]1(O)P[C@]1(C)F | 59.7 ± 2.1 | -2.3 ± 0.5 |  |
| C=C(F)C(=C)P.O | 69.9 ± 0.5 | 9.2 ± 0.5 | loss of water |
| C#CC(C)(O)P.F | 70.9 ± 0.5 | 28.2 ± 0.5 | loss of hydrogen fluoride |
| C=C(F)C(C)=O.P | 73.4 ± 0.5 | 8.8 ± 0.5 |  |
| C=C=C(C)O.FP | 74.2 ± 0.5 | 16.5 ± 0.5 |  |


Reactions of C=C(C)C(Cl)(Cl)OCC

| product | barrier (kcal/mol) | reaction energy (kcal/mol) | kind |
|---|---|---|---|
| CCO/C(Cl)=C(\C)CCl | 38.0 ± 0.6 | -0.5 ± 0.6 | [1,3] shift of a group |
| CCO[C@]1(Cl)C[C@]1(C)Cl | 52.5 ± 0.7 | 10.1 ± 0.6 |  |
| CC(C)=C(Cl)Cl.CC=O | 55.2 ± 0.6 | 8.0 ± 0.6 | loss of acetaldehyde |
| C=C.C=C(C)C(O)(Cl)Cl | 65.5 ± 0.6 | 19.9 ± 0.6 | loss of ethylene |
| CC1OC(Cl)(Cl)C1(C)C | 69.1 ± 2.1 | -4.4 ± 0.6 |  |
| CCCC(C)(Cl)C(=O)Cl | 74.1 ± 0.7 | -25.7 ± 0.6 |  |
| C[C@H]1C[C@@H](C)C(Cl)(Cl)O1 | 102.7 ± 0.6 | -20.6 ± 0.6 |  |


Reactions of CO[C@](C)(Br)[C@H](C)N

| product | barrier (kcal/mol) | reaction energy (kcal/mol) | kind |
|---|---|---|---|
| Br.CO/C(C)=C(\C)N | 29.9 ± 0.6 | 21.6 ± 0.6 | loss of hydrogen bromide |
| Br.C=C(OC)C(C)N | 30.2 ± 0.6 | 20.5 ± 0.6 | loss of hydrogen bromide |
| CBr.CC(=O)C(C)N | 62.2 ± 0.6 | 3.3 ± 0.6 | loss of bromomethane |
| C=C(Br)C(C)N.CO | 77.3 ± 0.6 | 22.4 ± 0.6 | loss of methanol |
| CC(=N)C(C)Br.CO | 95.2 ± 0.6 | 13.3 ± 0.6 | loss of methanol |